[1,5] hydrogen shift, calculated (gas phase, no zero-point energy; closed-shell steps only; machine-learned potential)

(barrier, reaction energy; kcal/mol)
C=C=C(N)C(OC)SS → C=CC(=[NH2+])C(OC)S[S-]: 11.7 ± 0.6, -8.1 ± 0.7
C=CC1=C(S)C(=O)CC1(C)C → C/C=C1\C(=S)C(=O)CC1(C)C: 29.9 ± 0.8, 8.3 ± 0.8
C/C(S)=C(/CCl)NCS → CC(S)/C(CCl)=[NH+]\C[S-]: 31.0 ± 0.6, 21.4 ± 0.7
C/C(C=O)=N\C=C=N → C=C(C=O)/N=C\C=N: 34.2 ± 0.6, -0.4 ± 0.6
CNC#CC(=S)CCl → CN=C=C=C(S)CCl: 37.2 ± 0.6, 4.0 ± 0.6
NC(O)=C=C/C(Cl)=C(/N)S → NC([O-])=C=CC(Cl)C(=[NH2+])S: 39.5 ± 0.7, 29.5 ± 0.7
C=C(OCC)N(P)C(N)=O → CCO/C(C)=[N+](\P)C(=N)[O-]: 39.6 ± 0.7, 22.6 ± 0.7
C=C1SCC(C)N1C(C)=S → C=C([S-])[N+]1=C(C)SCC1C: 43.4 ± 0.7, 17.0 ± 0.7
C/C=C(\N)NC#CCl → C/C=C(\[NH-])[NH+]=C=CCl: 51.9 ± 0.6, 30.6 ± 2.1
C/C=N\C=C(\C)N → C=C/N=C\C(C)N: 53.2 ± 0.5, 14.3 ± 0.5
C/C=C(\F)C(=S)C(C)=O → C=C/C(F)=C(/S)C(C)=O: 59.1 ± 0.6, 0.6 ± 0.6
C/C=C(/N=O)OC → C=C/C(=N/O)OC: 65.1 ± 0.5, -15.1 ± 0.5
N=CC#CC#CCCl → N=C=C=C=C=CCCl: 78.0 ± 0.6, 8.7 ± 0.6
C1=C2CCCN=C2CC1 → C1=CC2=C(C1)NCCC2: 89.4 ± 0.6, 5.6 ± 0.6
C/C=C1/C(OC)NC1(C)C → C=C[C-]1C(OC)[NH2+]C1(C)C: 91.4 ± 0.7, 53.4 ± 0.7